Calculated reactions, lowest barriers found (gas phase, no zero-point energy; relative to separate molecules; products apart, ions in contact; closed-shell steps only)

reaction, barrier, reaction energy (kcal/mol)
C[C@]12CC[C@H](O1)C(=S)C2>>C=C1CCC(O)C(=S)C1,73.1 ± 0.6,3.9 ± 0.6
C[C@]12CC[C@H](O1)C(=S)C2>>CC12CCC(=C(S)C1)O2,75.8 ± 0.6,48.4 ± 0.6
C[C@]12CC[C@H](O1)C(=S)C2>>CC1=CCC(O)C(=S)C1,76.3 ± 0.6,1.6 ± 0.6
C[C@]12CC[C@H](O1)C(=S)C2>>C[C@]12CCC(=[O+]1)[C@@H]([S-])C2,87.8 ± 2.1,65.9 ± 2.1
C[C@]12CC[C@H](O1)C(=S)C2>>CCC1OC(C)=CC1=S,88.5 ± 0.6,-3.0 ± 0.6
C[C@]12CC[C@H](O1)C(=S)C2>>C=C1CC(=S)C(CC)O1,104.7 ± 0.7,13.3 ± 0.6
CC1=C(O)CC[SiH2]C1>>CC1C[SiH2]CCC1=O,62.4 ± 0.6,-10.1 ± 0.6
CC1=C(O)CC[SiH2]C1>>C[C@]12C[SiH2][C@H]1C[C@H]2O,82.1 ± 2.1,27.1 ± 0.6
CC1=C(O)CC[SiH2]C1>>CC1=C=CC[SiH2]C1.O,83.6 ± 0.6,44.2 ± 0.6
CC1=C(O)CC[SiH2]C1>>CC[SiH2]CC(C)=C=O,91.0 ± 0.6,15.0 ± 0.6
C/C(O)=C(/C)N(C)C>>CC(=O)C(C)N(C)C,61.4 ± 0.6,-10.6 ± 0.6
C/C(O)=C(/C)N(C)C>>C=C(C(C)=O)N(C)C.[H][H],62.0 ± 0.6,21.9 ± 0.6
C/C(O)=C(/C)N(C)C>>C.CC([O-])=C=[N+](C)C,69.7 ± 0.6,32.2 ± 0.6
C/C(O)=C(/C)N(C)C>>C=C=C(C)N(C)C.O,84.6 ± 0.6,26.4 ± 0.6
C/C(O)=C(/C)N(C)C>>C.CC(=C=O)N(C)C,89.5 ± 0.6,19.2 ± 0.6
C=C1NC(OC)=CN1O>>COc1cnc(CO)[nH]1,22.2 ± 2.1,-58.3 ± 0.6
C=C1NC(OC)=CN1O>>C=C1N=CC(OC)=[NH+]1.[OH-],28.4 ± 2.1,18.4 ± 2.1
C=C1NC(OC)=CN1O>>C=C1[NH+]=C(OC)CN1[O-],51.6 ± 0.7,38.1 ± 0.8
C/C=C(\CBr)CCF>>Br.C=CC(=C)CCF,40.6 ± 0.6,19.0 ± 0.6
C/C=C(\CBr)CCF>>C=C(CCF)C(C)Br,45.0 ± 2.1,0.3 ± 0.6
CC1=CCON=C1Cl>>C=C/C(C)=C(/Cl)N=O,33.7 ± 0.6,18.5 ± 0.6
CC1=CCON=C1Cl>>CC1=C(Cl)NOC=C1,48.8 ± 0.6,9.0 ± 0.6
CC1=CCON=C1Cl>>CC1=C(Cl)N2OC2C1,64.9 ± 0.6,10.9 ± 0.6
CCC(O)=C=C=C(C)Br>>CCC(=O)C#CC(C)Br,46.0 ± 0.6,-14.1 ± 0.6
CCC(O)=C=C=C(C)Br>>Br.C=C=C=C=C(O)CC,58.6 ± 2.1,30.3 ± 0.7
CCC(O)=C=C=C(C)Br>>C/C=C(\O)C#CC(C)Br,59.8 ± 0.7,-6.8 ± 0.6
CCC(O)=C=C=C(C)Br>>CC(Br)C#CC1(O)CC1,73.6 ± 0.6,6.8 ± 0.6
CCS[C@H]1CC[C@@H]1O>>CCS/C(=C\O)CC,77.0 ± 2.1,-10.0 ± 0.6
CO[C@H]1[C@@H](S)[C@H]2CCN1CO2>>COCN1CCC(C=S)OC1,70.5 ± 0.8,17.6 ± 0.8
CO[C@H]1[C@@H](S)[C@H]2CCN1CO2>>COC(C=S)N1CCCOC1,113.8 ± 0.8,16.0 ± 0.8
C1=CC12C[SiH2]2.C=CCPC>>CPC[C@H]1C[C@@H]2C=C2C[SiH2]1,23.2 ± 0.7,-65.1 ± 0.7
C1=CC12C[SiH2]2.C=CCPC>>CPC[C@H]1C[C@H]2[C@@H]1[C@@]21C[SiH2]1,30.5 ± 2.1,-49.2 ± 0.7
C=C(CC)/C(=C/O)C(C)O>>C=C(CC)/C(C=O)=C\C.O,33.5 ± 0.4,7.1 ± 0.4
C=C(CC)/C(=C/O)C(C)O>>C=C(CC)[C@H](C=O)[C@@H](C)O,51.3 ± 0.4,-2.1 ± 0.4
C=C(CC)/C(=C/O)C(C)O>>C.C=C(CC)/C(C=O)=C/O,73.0 ± 0.4,4.6 ± 0.4
C=C(CC)/C(=C/O)C(C)O>>CC[C@]1(C)/C(=C(\C)O)[C@@H]1O,74.0 ± 2.0,19.3 ± 0.4
C=C(CC)/C(=C/O)C(C)O>>CC[C@H]1CO[C@@H](C)/C1=C\O,82.9 ± 0.4,-2.2 ± 0.4
CBOC(C)F.CSOCN>>CN.CSOB(C)OC(C)F,23.4 ± 0.8,-38.0 ± 0.8